Calculated reaction energies (gas phase, no zero-point energy; reactants and products apart; closed-shell steps only; machine-learned potential, ±0.03 eV)

reaction, reaction energy (eV)
BC=O.F[C@@H](Cl)[C@H]1CO1>>O=CBCOCC(F)Cl,-1.44
BC=O.F[C@@H](Cl)[C@H]1CO1>>BO[C@@H]1OC[C@@H]1[C@@H](F)Cl,-2.93
C[C@@](Cl)(C(=S)N=O)[C@@H]1CSN1>>C[C@@]1(Cl)/C(=N\O)SN2SC[C@H]21,-0.97
CC(C)OC(=N)N(C)O>>CC(C)O.C[N+]([O-])=C=N,2.42
CC(C)OC(=N)N(C)O>>CC(C)OC#N.CNO,1.20
CC(C)OC(=N)N(C)O>>C=NC(=N)OC(C)C.O,-0.85
CC(C)OC(=N)N(C)O>>CC(C)O.CN(O)C#N,1.09
CC(C)OC(=N)N(C)O>>CN/C(=N/O)OC(C)C,0.14
C=CCOCF.CS/N=C(/C)Cl>>C=C(Cl)N(CCCOCF)SC,-0.23
C=CCOCF.CS/N=C(/C)Cl>>CS/N=C(\Cl)CCCCOCF,-1.06
COC(C)(C)[C@@H]1C[C@@H]1CCP>>COC(C)(C)/C(C)=C\CCP,-0.26
COC(C)(C)[C@@H]1C[C@@H]1CCP>>COC(C)(C)CC/C=C/CP,-0.36
COC(C)(C)[C@@H]1C[C@@H]1CCP>>C=C(CCCP)C(C)(C)OC,-0.30
C=C(F)C=O.CP(C)CC=N>>CP(C)CC1NCC(F)=CO1,-0.85
C=C(F)C=O.CP(C)CC=N>>CP(C)/C=C/NCC(F)C=O,-0.66
C=C(F)C=O.CP(C)CC=N>>CP(C)C/C=N\C(C)(F)C=O,-0.97
COC[C@@H](CN)N(C)[C@@H](O)S>>COCC(CN)N(C)C=O.S,-0.33
COC[C@@H](CN)N(C)[C@@H](O)S>>CNC(CN)COC.O=CS,0.27
COC[C@@H](CN)N(C)[C@@H](O)S>>C=NC(CN)COC.OCS,0.69
C#CC(C)(CS)NC#N>>CC(=C=CN=C=N)CS,0.06
C#CC(C)(CS)NC#N>>C=C=C(C)NC#N.C=S,1.12
C#CC(C)(CS)NC#N>>C#CC1(C)CSC(=N)N1,-0.71
C#CC(C)(CS)NC#N>>C#CC(C)(CS)N=C=N,0.12
C#CC(C)(CS)NC#N>>C=C1SCC1(C)NC#N,-0.89
C/C=C1\OC1(C)NO>>C/C=C(O)/C(C)=[NH+]\[O-],-1.28
C/N=C(\N)C(Br)CN[SiH3]>>C=N[SiH3].CN/C(N)=C/Br,1.64
C/N=C(\N)C(Br)CN[SiH3]>>CN/C(N)=C(/Br)CN[SiH3],0.53
C/N=C(\N)C(Br)CN[SiH3]>>C=C(Br)/C(N)=N/C.N[SiH3],0.89
C/N=C(\N)C(Br)CN[SiH3]>>Br.C=N/C(N)=C\CN[SiH3],1.37
C/N=C(\N)C(Br)CN[SiH3]>>C/N=C(\N)CBr.C=N[SiH3],1.27
CC[BH-]1C[N+]1(C)C#CN>>CC[B-]12C[N+]1(C)/C2=C/N,-0.68
CC[BH-]1C[N+]1(C)C#CN>>CCBN(C)CC#CN,-1.54
CC[BH-]1C[N+]1(C)C#CN>>CCBCN(C)[C]C=N,0.43
C/C(F)=C(/C)N(C)O>>C/N=C(\C)C(C)(O)F,-2.14
C/C(F)=C(/C)N(C)O>>C=C(F)/C(C)=N/C.O,-0.97
C/C(F)=C(/C)N(C)O>>C[C@@H](F)[C@]1(C)ON1C,0.11